Loss of ammonia: 12 computed examples (gas phase, no zero-point energy; products apart; closed-shell steps only; machine-learned potential)

(reaction energy; kJ/mol)
CSN(C)C(N)(O)CPO>>CSN(C)C(=O)CPO.N  -21 ± 3
C/N=C(/C)SCC(N)O>>C/N=C(/C)SCC=O.N  49 ± 3
C/C(NN)=C(/N)C(F)Cl>>CC(=N)C(=N)C(F)Cl.N  -63 ± 3
C#C[C@@]1(N)NCO[C@H]1O>>C#CC1=NCOC1O.N  35 ± 3
NNC#CC=C=O>>N.N=C=C=C=C=O  33 ± 9
N=C1COCN1N>>N.N=C1COC=N1  -78 ± 2
CC[C@@](C)(Cl)CSC[C@H](N)Cl>>CCC(C)(Cl)CS/C=C/Cl.N  84 ± 3
C[C@@](Cl)(/C=N\F)[C@H](N)CN>>CC(Cl)(/C=C\N)/C=N\F.N  49 ± 3
C=C(N)P(S)COC(C)CN>>C=C(C)OCP(S)C(=C)N.N  50 ± 3
CC(N)SC(C)(C)O>>C=CSC(C)(C)O.N  80 ± 2
C[C@H]1[C@H](C)C[C@H](N)C[C@@H]1C>>C[C@H]1[C@H](C)C=CC[C@@H]1C.N  65 ± 3
C[C@]1(N)C[C@H](Cl)C1>>C=C1CC(Cl)C1.N  85 ± 2